Lowest calculated barriers found (electronic energies, gas phase; products apart; closed-shell steps only; machine-learned potential)

O=C1SCOC2=C1C2
- C=S.O=C=C1CC1=O: activation energy 23.2 ± 0.6 kcal/mol, ΔE +16.4 ± 0.6 kcal/mol
- OC1=C2C=C2OCS1: activation energy 68.3 ± 0.6 kcal/mol, ΔE +28.4 ± 0.6 kcal/mol
C[C@@H]1C[C@@H](S)CO1
- C=CCC(S)CO: activation energy 66.9 ± 0.5 kcal/mol, ΔE +12.7 ± 0.5 kcal/mol
- CC1CC=CO1.S: activation energy 72.5 ± 2.1 kcal/mol, ΔE +17.0 ± 0.5 kcal/mol
- CC(C)OCC=S: activation energy 74.8 ± 0.5 kcal/mol, ΔE +17.5 ± 0.5 kcal/mol
- COC(C)CC=S: activation energy 77.8 ± 0.5 kcal/mol, ΔE +18.4 ± 0.5 kcal/mol
- C/C=C/C(S)CO: activation energy 81.5 ± 0.5 kcal/mol, ΔE +8.8 ± 0.5 kcal/mol
- C=C(S)CC(C)O: activation energy 82.8 ± 0.5 kcal/mol, ΔE +7.2 ± 0.5 kcal/mol
- CCCC(S)C=O: activation energy 90.8 ± 2.1 kcal/mol, ΔE -0.3 ± 0.5 kcal/mol
N#CC1(Br)[C@@H]2[C@@H]1C2(F)F
- N#CC1=CC(F)(F)C1Br: activation energy 36.3 ± 0.7 kcal/mol, ΔE -26.3 ± 0.6 kcal/mol
- N#C/C(Br)=C/C=C(F)F: activation energy 48.7 ± 2.1 kcal/mol, ΔE -31.2 ± 0.6 kcal/mol
- N#C[C@]1(Br)C=C(F)[C@@H]1F: activation energy 59.7 ± 0.6 kcal/mol, ΔE -15.0 ± 0.6 kcal/mol
C/N=C1/CC=CC1OC
- C/N=C1\C=CCC1.C=O: activation energy 46.6 ± 0.7 kcal/mol, ΔE +6.3 ± 0.6 kcal/mol
- C=O.CNC1=CC=CC1: activation energy 53.9 ± 0.6 kcal/mol, ΔE +8.6 ± 0.6 kcal/mol
- C=NC1=CC=CC1.CO: activation energy 67.6 ± 0.6 kcal/mol, ΔE +12.8 ± 0.6 kcal/mol
- C=N[C@@]12C[C@@H]1C[C@@H]2OC: activation energy 78.5 ± 0.7 kcal/mol, ΔE +27.5 ± 0.6 kcal/mol
- C/N=C1\C=C=CC1.CO: activation energy 89.4 ± 0.6 kcal/mol, ΔE +75.9 ± 2.1 kcal/mol
CO/C(Cl)=C(\C#N)C=O
- COC(Cl)C(=C=O)C#N: activation energy 60.5 ± 0.6 kcal/mol, ΔE +1.5 ± 0.6 kcal/mol
- CN=C=C(C=O)C(=O)Cl: activation energy 61.5 ± 0.6 kcal/mol, ΔE -6.5 ± 0.6 kcal/mol
- CC(C#N)(C=O)C(=O)Cl: activation energy 65.8 ± 0.6 kcal/mol, ΔE -20.0 ± 0.6 kcal/mol
- CO/C(Cl)=C\C#N.[C-]#[O+]: activation energy 79.0 ± 0.6 kcal/mol, ΔE +0.2 ± 0.6 kcal/mol
- N=C1COC(Cl)=C1C=O: activation energy 91.1 ± 0.7 kcal/mol, ΔE -11.3 ± 0.6 kcal/mol
CC1=C/C(=N/C[SiH3])CC1F
- CC1=C/C(=[NH+]/C[SiH2-])CC1F: activation energy 55.9 ± 0.7 kcal/mol, ΔE +40.9 ± 0.7 kcal/mol